Loss of ketene, calculated (gas phase, electronic energies; products apart; closed-shell steps only; from a machine-learned potential)

(barrier, reaction energy; kcal/mol)
- CC(=O)C=C=C1CCC(Cl)O1 → C#C[C@@H]1CC[C@H](Cl)O1.C=C=O: 75.2 ± 0.8, 32.4 ± 0.8
- CC(=O)NC1=CCC1 → C=C=O.N=C1CCC1: 80.0 ± 0.6, 34.7 ± 0.6
- CC(=O)OC1=CC(C2CCC2)C1 → C=C=O.O=C1CC(C2CCC2)C1: 62.1 ± 0.6, 21.2 ± 0.5
- CC(=O)OC1C=CC1 → C=C=O.OC1C=CC1: 76.3 ± 0.3, 40.0 ± 0.3
- CC(=O)C1C=C(P(C)C)C1 → C=C=O.CP(C)C1=CCC1: 90.3 ± 0.7, 29.4 ± 0.7
- CC(=O)CC1=CC(C(C)=O)C1 → C=C=O.CC(=O)CC1C=CC1: 74.5 ± 0.4, 31.3 ± 0.4
- CC(=O)C1(C)COC1=O → C=C=O.CC1=C(O)OC1: 68.3 ± 0.4, 61.1 ± 0.4
- CC(=O)OC1=CC(C)C1 → C=C=O.CC1CC(=O)C1: 62.1 ± 0.4, 21.3 ± 0.4
- C=COC(C=C)C(=O)Cl → C=C/C=C(/O)Cl.C=C=O: 66.5 ± 0.6, 16.3 ± 0.6
- CC(=O)C1C=C(P(C)C)C1 → C=C=O.CP(C)C1C=CC1: 73.8 ± 0.7, 31.9 ± 0.7
- C=C(O)OCCC → C=C=O.CCCO: 45.6 ± 0.3, 15.6 ± 0.3
- CCC(C)(C)C(=C=O)C(C)=O → C=C=O.CCC(C)(C)C=C=O: 76.7 ± 0.5, 35.0 ± 0.4